Lowest calculated barriers found (gas phase, electronic energies; reactants and products apart; ±0.03 eV)

Reactions of CC[C@@]1(OC)N=C[C@@H]1N(C)C

| product | barrier (eV) | reaction energy (eV) | kind |
|---|---|---|---|
| C=O.CCC1=NCC1N(C)C | 2.03 | 0.50 | loss of formaldehyde |


Reactions of F.c1ccc(C2CCC2)nc1

| product | barrier (eV) | reaction energy (eV) | kind |
|---|---|---|---|
| FC1C=CC=C(C2CCC2)N1 | 1.38 | 0.41 | addition |
| FC1C=C(C2CCC2)N=CC1 | 2.66 | 0.85 | addition |
| FC1C=CCC(C2CCC2)=N1 | 2.69 | 0.74 | addition |
| FC1C=NC(C2CCC2)=CC1 | 2.96 | 0.95 | addition |


Reactions of C=CC=C.Nc1ccccn1

| product | barrier (eV) | reaction energy (eV) | kind |
|---|---|---|---|
| C=C[C@@H]1C[C@]2(N)C=C[C@H]1C=N2 | 1.49 | 0.15 | [4+2] cycloaddition |
| C/C=C/CC1C=CC(=N)N=C1 | 1.67 | 0.20 | addition |
| C/C=C\CNc1ccccn1 | 1.75 | -0.65 | addition |
| C=C[C@@H](C)[C@H]1C=CC=NC1=N | 1.92 | 0.31 | addition |
| C=CCCC1C=CC=NC1=N | 2.35 | 0.36 | addition |
| C=CC(=C)C1(N)C=CCC=N1 | 2.80 | 0.77 | addition |